Computed reactant, transition state and product (gas phase, electronic energies; ±3 kJ/mol)

OC(O)(CCl)CC(F)F → O.O=C(CCl)CC(F)F (loss of water)

Reactant (Å):
C 0.3 -0.1 0.7
O -0.1 0.2 2.0
O 1.6 0.3 0.5
C -0.7 0.7 -0.1
C 0.3 -1.6 0.4
Cl -1.3 -2.4 0.7
C -0.4 1.0 -1.6
F 0.7 1.8 -1.6
F -0.0 -0.1 -2.2
H 0.5 -0.3 2.6
H 1.7 1.2 0.4
H -0.9 1.7 0.4
H -1.7 0.2 -0.1
H 1.0 -2.1 1.0
H 0.6 -1.8 -0.6
H -1.2 1.5 -2.1

Transition state (Å), 188 kJ/mol above it:
C 0.1 -0.2 0.8
O -0.0 -0.0 2.1
O 1.6 0.3 0.7
C -0.8 0.7 -0.0
C 0.2 -1.7 0.4
Cl -1.4 -2.5 0.4
C -0.4 1.0 -1.4
F 0.8 1.7 -1.4
F -0.1 -0.1 -2.2
H 1.2 0.4 1.8
H 1.7 1.1 0.2
H -1.0 1.6 0.5
H -1.8 0.2 -0.1
H 0.9 -2.2 1.1
H 0.6 -1.8 -0.6
H -1.1 1.6 -2.0

Product (Å), at 19 kJ/mol:
C -0.3 -0.2 0.9
O 0.2 0.3 1.9
O 2.7 -0.0 0.2
C -1.3 0.6 0.1
C 0.0 -1.6 0.5
Cl -1.4 -2.6 0.3
C -0.7 1.1 -1.2
F 0.4 1.9 -0.9
F -0.2 0.1 -2.0
H 2.4 0.3 1.1
H 2.5 0.7 -0.3
H -1.7 1.4 0.6
H -2.1 -0.0 -0.2
H 0.6 -2.0 1.3
H 0.6 -1.6 -0.4
H -1.3 1.7 -1.8

Bond lengths, start to saddle to product (Å; atoms in order): C1–O3 1.40, 1.67, 3.13; O2–H10 0.96, 1.33, 2.39; O3–H10 2.48, 1.16, 0.96


NC1(O)CC=CNN1 → N.O=C1CC=CNN1 (loss of ammonia)

Reactant (Å):
N -0.7 1.5 1.3
C -0.5 0.4 0.5
O -1.7 -0.3 0.3
C -0.0 0.8 -0.9
C 0.5 -0.4 -1.7
C 0.7 -1.5 -1.0
N 0.8 -1.6 0.4
N 0.5 -0.5 1.1
H -0.3 1.4 2.2
H -0.5 2.4 0.9
H -2.2 -0.2 1.1
H -0.9 1.3 -1.5
H 0.8 1.6 -0.8
H 0.5 -0.4 -2.7
H 1.0 -2.4 -1.5
H 0.2 -2.4 0.7
H 1.3 0.1 1.2

Transition state (Å), 172 kJ/mol above it:
N -0.9 1.4 1.4
C -0.5 0.3 0.4
O -1.7 -0.4 0.4
C 0.0 0.8 -0.9
C 0.6 -0.4 -1.7
C 0.8 -1.6 -1.0
N 0.8 -1.7 0.4
N 0.5 -0.5 1.1
H -0.4 1.4 2.3
H -1.0 2.3 1.0
H -1.9 0.7 1.3
H -0.8 1.2 -1.5
H 0.8 1.6 -0.8
H 0.7 -0.4 -2.7
H 1.1 -2.5 -1.5
H 0.1 -2.4 0.7
H 1.4 0.0 1.1

Product (Å), at -21 kJ/mol:
N -0.6 3.2 0.8
C -0.7 -0.4 0.5
O -1.4 0.2 1.2
C -0.2 0.1 -0.8
C 1.0 -0.6 -1.3
C 1.3 -1.8 -0.8
N 0.7 -2.5 0.2
N -0.4 -1.7 0.8
H -0.2 3.5 1.6
H -1.3 3.9 0.6
H -1.1 2.3 1.0
H -1.0 0.0 -1.6
H -0.1 1.2 -0.7
H 1.6 -0.1 -2.1
H 2.2 -2.4 -1.2
H 0.3 -3.3 -0.1
H -0.5 -1.9 1.8

Bond lengths, start to saddle to product (Å; atoms in order): N1–C2 1.44, 1.54, 3.63; O3–H11 0.96, 1.41, 2.14; N1–H11 2.31, 1.18, 1.02


CCO[C@@H](N)[C@@H](C)CC → CCC(C)C=N.CCO (loss of ethanol)

Reactant (Å):
C -2.8 1.7 2.0
C -1.7 0.6 2.0
O -1.2 0.5 0.7
C -0.1 -0.4 0.6
N -0.4 -1.8 0.8
C 0.5 -0.2 -0.8
C 0.8 1.3 -1.1
C 1.8 -1.0 -1.0
C 2.3 -1.0 -2.4
H -3.2 1.8 3.0
H -3.6 1.4 1.3
H -2.4 2.6 1.6
H -2.1 -0.3 2.4
H -0.9 1.0 2.7
H 0.7 -0.1 1.3
H -0.7 -1.9 1.8
H -1.1 -2.1 0.2
H -0.3 -0.5 -1.5
H 1.5 1.7 -0.4
H 1.1 1.4 -2.1
H -0.1 1.9 -0.9
H 1.5 -2.1 -0.7
H 2.5 -0.7 -0.3
H 2.7 0.0 -2.6
H 3.2 -1.7 -2.5
H 1.6 -1.2 -3.1

Transition state (Å), 235 kJ/mol above it:
C -2.7 1.8 1.9
C -1.7 0.7 2.2
O -1.6 -0.2 1.1
C 0.1 -0.9 0.5
N -0.5 -2.1 0.6
C 0.5 -0.3 -0.8
C 0.7 1.2 -0.7
C 1.9 -1.0 -1.2
C 2.4 -0.6 -2.6
H -2.8 2.5 2.8
H -3.7 1.5 1.7
H -2.3 2.4 1.1
H -2.1 0.1 3.1
H -0.7 1.1 2.5
H 0.6 -0.5 1.4
H -1.4 -1.5 1.2
H -0.8 -2.5 -0.3
H -0.2 -0.6 -1.6
H 1.4 1.4 0.0
H 1.0 1.6 -1.7
H -0.3 1.6 -0.4
H 1.7 -2.1 -1.2
H 2.6 -0.8 -0.5
H 2.6 0.4 -2.7
H 3.3 -1.2 -2.9
H 1.6 -0.9 -3.3

Product (Å), at 43 kJ/mol:
C -2.7 0.9 4.3
C -2.0 0.2 3.2
O -2.5 0.9 2.0
C -0.1 0.1 -0.6
N -1.2 -0.5 -0.3
C 0.7 -0.2 -1.8
C 0.9 1.1 -2.6
C 2.1 -0.8 -1.3
C 3.0 -1.2 -2.5
H -2.4 0.4 5.3
H -3.8 0.7 4.3
H -2.5 1.9 4.4
H -2.3 -0.9 3.1
H -0.9 0.3 3.3
H 0.2 0.9 0.1
H -2.1 0.3 1.2
H -1.5 -1.2 -0.9
H 0.2 -0.9 -2.4
H 1.4 1.9 -2.0
H 1.4 0.9 -3.5
H -0.1 1.5 -2.9
H 1.9 -1.6 -0.7
H 2.6 -0.0 -0.7
H 3.3 -0.3 -3.1
H 3.9 -1.6 -2.1
H 2.5 -1.9 -3.2

Changing bonds at start, saddle and product (Å; atoms numbered as listed): O3–C4 1.42, 1.97, 3.54; N5–H16 1.01, 1.24, 1.92; O3–H16 2.70, 1.30, 0.97